Isomers, calculated energies in kcal/mol (electronic energies, gas phase; best shapes found; ±0.6 kcal/mol)

CN(C)NC(=O)NS  0.0
CN(C)/N=C(/O)NS  13.2
CN(C)N/C(O)=N\S  15.0
CN(C)[NH2+]/C([O-])=N/S  31.3

C=C(C=O)C(=N)CCl  0.0
Cl/C=C1\CC=CON1  38.6
ClCC12CC1=CON2  83.2